Calculated reactions, lowest barriers found (gas phase, no zero-point energy; reactants and products apart; machine-learned potential)

reaction, reaction energy, barrier (kJ/mol)
CC1=CN[C@H]2C[C@@H]1O2>>C/C(C=N)=C/CC=O  -40 ± 2  109 ± 2
CC1=CN[C@H]2C[C@@H]1O2>>CC1=C[NH+]=CCC1[O-]  109 ± 2  126 ± 3
CC1=CN[C@H]2C[C@@H]1O2>>CC1=CN=CCC1O  -74 ± 2  249 ± 2
C=NCC(=S)Cl.OC/C(Br)=C\Br>>C=N/C=C(\Cl)S[C@H](Br)[C@H](Br)CO  -105 ± 4  105 ± 4
C=NCC(=S)Cl.OC/C(Br)=C\Br>>O/C=C(\Br)C(Br)CNCC(=S)Cl  -131 ± 4  124 ± 4
C=NCC(=S)Cl.OC/C(Br)=C\Br>>OC[C@H](Br)[C@H](Br)C/N=C/C(=S)Cl  -129 ± 4  125 ± 4
C=NCC(=S)Cl.OC/C(Br)=C\Br>>C=N/C=C(/Cl)S[C@H](Br)[C@H](Br)CO  -101 ± 4  127 ± 4
C=NCC(=S)Cl.OC/C(Br)=C\Br>>C=NCC(S)(Cl)OC/C(Br)=C\Br  -69 ± 4  134 ± 4
C=NCC(=S)Cl.OC/C(Br)=C\Br>>CN(CC(=S)Cl)C(Br)/C(Br)=C\O  -108 ± 4  201 ± 4
O=C(O)CC(CO)OP(=O)(O)O>>O=C(O)CC1COP(O)(O)(O)O1  35 ± 4  140 ± 4
O=C(O)CC(CO)OP(=O)(O)O>>O=C(O)/C=C\CO.O=P(O)(O)O  83 ± 4  180 ± 4
O=C(O)CC(CO)OP(=O)(O)O>>O=C(O)CC(CO)OP(=O)([O-])[OH2+]  116 ± 4  216 ± 4
O=C(O)CC(CO)OP(=O)(O)O>>O.O=C1CC(OP(=O)(O)O)CO1  50 ± 4  226 ± 4
O=C(O)CC(CO)OP(=O)(O)O>>CC(CO)OP(=O)(O)O.O=C=O  -16 ± 4  338 ± 4
O=C(O)CC(CO)OP(=O)(O)O>>C=C(O)O.O=P(O)(O)O/C=C/O  240 ± 4  343 ± 4
O=C(O)CC(CO)OP(=O)(O)O>>CC(COC(=O)O)OP(=O)(O)O  -15 ± 4  440 ± 4
O=C(O)CC(CO)OP(=O)(O)O>>C=O.O=C(O)CCOP(=O)(O)O  94 ± 4  447 ± 4
C1=CP2OCC1CS2>>C1=CCOP=C1.C=S  220 ± 2  206 ± 2
C1=CP2OCC1CS2>>C1=CCSP=C1.C=O  174 ± 2  224 ± 2
C1=CP2OCC1CS2>>S=CC1CC=POC1  115 ± 2  255 ± 2
C1=CP2OCC1CS2>>[S-]CC1C=CP=[O+]C1  235 ± 9  260 ± 9
C1=CP2OCC1CS2>>O=CC1CC=PSC1  69 ± 2  290 ± 2
C=CN.Nc1no[nH][nH]o1>>CC=N.N=c1[nH]o[nH][nH]o1  74 ± 3  111 ± 3
C=CN.Nc1no[nH][nH]o1>>CC(N)n1o[nH][nH]oc1=N  -65 ± 3  120 ± 3
C#COPCF.C1N=NCS1>>C=C(OPCF)N1CSC=N1  -216 ± 3  139 ± 3
C#COPCF.C1N=NCS1>>C#COP(CF)N1CSCN1  -88 ± 3  150 ± 3
C#COPCF.C1N=NCS1>>FCPO/C=C/N1CSC=N1  -199 ± 3  173 ± 3
C=C(Br)CSP>>C=C(C)Br.P=S  62 ± 2  111 ± 2
C=C(Br)CSP>>BrC1CPSC1  -102 ± 2  227 ± 2
C=C(Br)CSP>>Br.C#CCSP  143 ± 2  283 ± 2
C=C(Br)CSP>>C/C(Br)=C/SP  -11 ± 2  319 ± 2
NC1=C(Cl)CCC=C1C=S>>NC1=C(C=S)C=CCC1Cl  -44 ± 3  163 ± 3
NC1=C(Cl)CCC=C1C=S>>NC1=C(C=S)CCC=C1Cl  -37 ± 3  183 ± 3
NC1=C(Cl)CCC=C1C=S>>NC1=C2[C@@H]3CC[C@@]1(Cl)S[C@H]23  192 ± 3  302 ± 9
NC1=C(Cl)CCC=C1C=S>>NC1=C(C=S)[C@H]2C[C@H]2[C@H]1Cl  9 ± 3  312 ± 3